Hydrogen shift, calculated barrier and reaction energy (electronic energies, gas phase; closed-shell steps only)

barrier, reaction energy in kcal/mol
CC1CC=NNC1=O → CC1C=C[N-][NH2+]C1=O: 59.6 ± 0.6, 52.0 ± 0.6
CC1(C)NC[C@@H]1[C@@H](N)O → CC1(C)[NH2+]C[C-]1C(N)O: 77.9 ± 0.6, 62.5 ± 0.6
C/C(Cl)=C1\NNP1 → C/C(Cl)=C1\[NH2+]N[P-]1: 57.7 ± 0.6, 36.3 ± 0.5
OC1=NCB[C@@H](O)C[C@@]12CO2 → OC1=[BH-]C[NH+]=C(O)C2(CO2)C1: 50.8 ± 0.8, 34.1 ± 0.8
CN1N[SiH2]CCC1=S → C[N+]1=N[SiH2]CCC1[S-]: 84.8 ± 2.1, 40.9 ± 0.6
S=CC1CCNC1 → [S-]/C=C1/CC[NH2+]C1: 53.5 ± 0.5, 26.3 ± 0.5